Calculated reaction energies (gas phase, no zero-point energy; relative to the pair in contact; products in contact)

reactant: O=C=C[CH3:1].O=[N+:2]=O
product: O=[NH+:2][O-].[O+]#CC=[CH2:1]
bonds: broken C1–H3; formed H3–N2
reaction energy: -36.7 ± 2.1 kcal/mol

reactant: O=C=C[CH3:1].O=[N+]=[O:2]
product: O=N[OH:2].[O+]#CC=[CH2:1]
bonds: broken C1–H3; formed H3–O2
reaction energy: -30.3 ± 2.1 kcal/mol

* * *

reactant: C[C+:4](C)C.Cl[CH2:1]C=[C:2]=[O:3]
product: C[C:4](C)(C)/[O+:3]=[CH:2]\C=[CH:1]\Cl
bonds: broken C1–H5; formed C2–H5, O3–C4
reaction energy: -22.0 ± 0.6 kcal/mol

reactant: C[C+:5](C)C.Cl[CH2:2][CH:1]=[C:3]=[O:4]
product: C[C:5](C)(C)/[O+:4]=[C:3]1/[CH2:1][CH:2]1Cl
bonds: broken C2–H6; formed C1–H6, C2–C3, O4–C5
reaction energy: 7.3 ± 0.6 kcal/mol

reactant: C[C+:4](C)[CH3:3].ClC[CH:1]=C=[O:2]
product: C[C+:4](C)[O:2][C][CH:1](CCl)[CH3:3]
bonds: broken C3–C4; formed C1–C3, O2–C4
reaction energy: 40.8 ± 0.6 kcal/mol

reactant: C[C+:4](C)C.Cl[CH2:1]C=[C:2]=[O:3]
product: C[C:4](C)(C)[OH+:3][C:2]1=C[CH:1]1Cl
bonds: broken C1–H5; formed C1–C2, O3–H5, O3–C4
reaction energy: 35.6 ± 0.6 kcal/mol

* * *

reactant: C=C[O-:2].O=C=[CH:1]Cc1ccco1
product: C=C[OH:2].[O-]C#[C:1]Cc1ccco1
bonds: broken C1–H3; formed H3–O2
reaction energy: 1.5 ± 0.5 kcal/mol

reactant: C=C[O-:3].O=C=[CH:1][CH2:2]c1ccco1
product: C=C[O:3][CH:1]=C=O.c1coc([CH2-:2])c1
bonds: broken C1–C2; formed C1–O3
reaction energy: 59.9 ± 2.1 kcal/mol

reactant: C=C[O-:5].O=C=[CH:1]Cc1[cH:2]c[cH:3][o:4]1
product: C=C[O:5][CH:2](C=[CH2:3])C(C[C:1]#C[O-])=[O:4]
bonds: broken C1–H6, C3–O4; formed C2–O5, C3–H6
reaction energy: 15.2 ± 0.5 kcal/mol

reactant: C=C[O-:3].O=C=CCc1oc[cH:2][cH:1]1
product: C=C[O:3]/[CH:1]=C(\CC=C=O)OC=[CH-:2]
bonds: broken C1–C2; formed C1–O3
reaction energy: 72.5 ± 0.5 kcal/mol

reactant: C=C[O-:4].O=[C:2]=C[CH2:1][c:3]1ccco1
product: C=C[O:4][CH2:1]/C=[C:2](/[O-])[c:3]1ccco1
bonds: broken C1–C3; formed C1–O4, C2–C3
reaction energy: -5.8 ± 0.5 kcal/mol